Computed activation energies (gas phase, no zero-point energy; machine-learned potential, ±2 kJ/mol)

# COC(=O)C(O)Cl
  COC(=O)C=O.Cl   barrier 192 kJ/mol
  CO.O=CCl.[C-]#[O+]   barrier 226 kJ/mol
  CO/C(O)=C(\O)Cl   barrier 329 kJ/mol
  C=O.O[C]C(O)Cl   barrier 453 kJ/mol